Isomers by computed energy, kJ/mol (gas phase, no zero-point energy; best shapes found; ±2 kJ/mol)

isomer,energy
C=CNC(=C)C(C)=S,0
C=C=C(C)SCC=N,74
CC#CCNC1CS1,108
C=C/C(C)=[S+]\[CH-]C=N,118

isomer,energy
CC(C)(C)C(N)N,0
CC(N)C(C)(C)N,1
C[C-](N)C(C)(C)[NH3+],289

isomer,energy
CO/C=C(/C)C(=S)C=O,0
CO/C=C(/C)C1SC1=O,1
CO/C=C(/C)C(S)=C=O,11
COC/C(C)=C(/[S-])C#[O+],43
CO/C=C(/C)C([S-])=C=[OH+],188

isomer,energy
CB1CCSCC1,0
CCB(C)CC=S,71
C=CSCCBC,128
C[B-]1=CC[SH+]CC1,234